Computed reactions and their energies (electronic energies, gas phase; products apart; closed-shell steps only; machine-learned potential, ±0.6 kcal/mol)

reactant: CC(=S)/N=C\C#COCCN
product: CC1=NC=C=C(OCCN)S1
reaction energy: -10.2 kcal/mol

* * *

reactant: C=C(C(=O)NN)C(C)O
product: C=C(/C(O)=N\N)C(C)O
reaction energy: 14.4 kcal/mol

reactant: C=C(C(=O)NN)C(C)O
product: C[C@H](O)[C@@H]1CN(N)C1=O
reaction energy: 3.9 kcal/mol

reactant: C=C(C(=O)NN)C(C)O
product: C.C=C(C=O)C(=O)NN
reaction energy: 9.1 kcal/mol

reactant: C=C(C(=O)NN)C(C)O
product: C=CC(=O)NN.CC=O
reaction energy: 16.7 kcal/mol

* * *

reactant: COCCC(=O)C=[N+]=[N-]
product: C[O+]1C=C([O-])CC1.N#N
reaction energy: 14.4 kcal/mol

reactant: COCCC(=O)C=[N+]=[N-]
product: COC1CC(=O)C=NN1
reaction energy: -10.4 kcal/mol

reactant: COCCC(=O)C=[N+]=[N-]
product: COCC1NN=CC1=O
reaction energy: -7.9 kcal/mol

reactant: COCCC(=O)C=[N+]=[N-]
product: COCC/N=N\C=C=O
reaction energy: 27.6 kcal/mol

reactant: COCCC(=O)C=[N+]=[N-]
product: COCN1CC(=O)C=N1
reaction energy: -5.8 kcal/mol